Calculated reactions and barriers (electronic energies, gas phase; reactants and products apart; ±3 kJ/mol)

CCC[Si:1](C)(C)[Cl:2].O[BH2:3]>>CCC[SiH:1](C)C.O[BH:3][Cl:2]
broken Si1–Cl2, B3–H4; formed Si1–H4, Cl2–B3
ΔE 21 kJ/mol, barrier 129 kJ/mol

C[Si](C)(Cl)CC[CH3:1].O[BH2:2]>>C[Si](C)(Cl)CC[CH2:1][BH:2]O.[H:3][H:4]
broken C1–H3, B2–H4; formed C1–B2, H3–H4
ΔE 14 kJ/mol, barrier 183 kJ/mol

CCC[Si](C)(Cl)[CH3:1].O[BH2:2]>>CCC[Si](C)(Cl)[CH2:1][BH:2]O.[H:3][H:4]
broken C1–H3, B2–H4; formed C1–B2, H3–H4
ΔE -3 kJ/mol, barrier 190 kJ/mol